Calculated start, saddle point and product (electronic energies, gas phase; ±0.6 kcal/mol)

O=C1C=N/C(=C/O)C1 → O=CC1CC(=O)C=N1

Start (Å)
O 0.14 -2.54 -1.72
C -0.03 -1.45 -1.23
C -0.73 -0.28 -1.83
N -0.76 0.75 -1.06
C -0.09 0.44 0.14
C -0.01 1.37 1.09
O 0.63 1.11 2.26
C 0.43 -0.96 0.14
H -1.18 -0.29 -2.81
H -0.44 2.35 0.95
H 0.61 1.89 2.82
H 1.52 -1.01 0.21
H 0.01 -1.58 0.93

Saddle point (Å), 69.1 kcal/mol above the start
O 1.63 -2.43 -0.44
C 0.84 -1.57 -0.15
C -0.31 -1.67 0.79
N -0.98 -0.56 0.90
C -0.43 0.38 0.07
C -0.96 1.68 0.02
O -0.44 2.66 -0.75
C 0.78 -0.13 -0.65
H -0.57 -2.56 1.35
H -1.94 1.82 0.47
H -0.13 2.28 0.62
H 1.69 0.41 -0.40
H 0.67 -0.09 -1.74

Product (Å), -2.0 kcal/mol from the start
O 1.59 -2.25 -0.50
C 0.86 -1.37 -0.14
C -0.36 -1.51 0.72
N -0.93 -0.41 1.02
C -0.18 0.70 0.41
C -1.17 1.55 -0.35
O -1.00 1.94 -1.48
C 0.95 0.12 -0.43
H -0.74 -2.47 1.07
H -2.09 1.80 0.21
H 0.19 1.32 1.23
H 1.94 0.50 -0.18
H 0.78 0.30 -1.50

Bond lengths, start to saddle to product (Å; atoms in order): O7–H11 0.96, 1.46, 3.03; C5–H11 3.13, 2.01, 1.09